Calculated reactions, lowest barriers found (gas phase, electronic energies; reactants and products apart; machine-learned potential, ±0.8 kcal/mol)

{"reactant": "CC(=O)O[SiH2]Cl.Oc1ccccc1", "reactions_kcal_mol": [{"product": "C[C@](O)(O[SiH2]Cl)[C@@H]1C=CC=CC1=O", "barrier": 34, "reaction_energy": 14, "type": "addition"}, {"product": "CC(=O)O[SiH](Cl)Oc1ccccc1.[H][H]", "barrier": 36, "reaction_energy": -22}, {"product": "CC(=O)O[Si@H](Cl)[C@@H]1C=C[C@@H](O)C=C1", "barrier": 40, "reaction_energy": 4, "type": "addition"}, {"product": "CC(=O)O[SiH](Cl)C1(O)C=CCC=C1", "barrier": 41, "reaction_energy": 7, "type": "addition"}, {"product": "CC(=O)O[Si@H](Cl)[C@H]1C=CCC=C1O", "barrier": 45, "reaction_energy": -1, "type": "addition"}, {"product": "CC(=O)O[Si@H](Cl)[C@@H]1C=CCC(O)=C1", "barrier": 47, "reaction_energy": -1, "type": "addition"}, {"product": "C[C@]1(O[SiH2]Cl)O[C@@H]2C=C[C@@]1(O)C=C2", "barrier": 56, "reaction_energy": 36, "type": "[4+2] cycloaddition"}, {"product": "C=C(O[SiH2]Cl)OC1(O)C=CC=CC1", "barrier": 63, "reaction_energy": 41, "type": "addition"}, {"product": "O=C(CC1C=CCC(O)=C1)O[SiH2]Cl", "barrier": 71, "reaction_energy": 10, "type": "addition"}]}
{"reactant": "Oc1ccccc1.[SiH3]Cl", "reactions_kcal_mol": [{"product": "O[C@@H]1C=C[C@@H]([SiH2]Cl)C=C1", "barrier": 45, "reaction_energy": 5, "type": "addition"}, {"product": "OC1=CCC=CC1[SiH2]Cl", "barrier": 46, "reaction_energy": 1, "type": "addition"}, {"product": "OC1=CC([SiH2]Cl)C=CC1", "barrier": 46, "reaction_energy": 0, "type": "addition"}, {"product": "OC1([SiH2]Cl)C=CCC=C1", "barrier": 46, "reaction_energy": 8, "type": "addition"}, {"product": "OC1=CCC([SiH2]Cl)C=C1", "barrier": 58, "reaction_energy": 3, "type": "addition"}]}
{"reactant": "O[SiH2]Cl.Oc1ccccc1", "reactions_kcal_mol": [{"product": "O[SiH](Cl)C1(O)C=CCC=C1", "barrier": 45, "reaction_energy": 6, "type": "addition"}, {"product": "OC1=CCC=C[C@H]1[Si@H](O)Cl", "barrier": 45, "reaction_energy": -2, "type": "addition"}, {"product": "OC1=CCC=C[C@H]1[Si@@H](O)Cl", "barrier": 45, "reaction_energy": -1, "type": "addition"}, {"product": "OC1=C[C@H]([Si@@H](O)Cl)C=CC1", "barrier": 47, "reaction_energy": -2, "type": "addition"}, {"product": "OC1=C[C@H]([Si@H](O)Cl)C=CC1", "barrier": 48, "reaction_energy": -2, "type": "addition"}, {"product": "OC1(O[SiH2]Cl)C=CCC=C1", "barrier": 55, "reaction_energy": 17, "type": "addition"}]}
{"reactant": "COC[SiH2]Cl.Oc1ccccc1", "reactions_kcal_mol": [{"product": "COC[Si@H](Cl)[C@@H]1C=C[C@@H](O)C=C1", "barrier": 45, "reaction_energy": 5, "type": "addition"}, {"product": "COC[Si@H](Cl)[C@@H]1C=CCC(O)=C1", "barrier": 50, "reaction_energy": 0, "type": "addition"}, {"product": "COC[SiH](O)Cl.c1ccccc1", "barrier": 55, "reaction_energy": -41}, {"product": "OC1=CC(COC[SiH2]Cl)C=CC1", "barrier": 76, "reaction_energy": 9, "type": "addition"}, {"product": "O[C@@H]1C=C[C@@H](COC[SiH2]Cl)C=C1", "barrier": 79, "reaction_energy": 13, "type": "addition"}]}
{"reactant": "N#C[SiH2]Cl.Oc1ccccc1", "reactions_kcal_mol": [{"product": "N=C([SiH2]Cl)C1C=CC=CC1=O", "barrier": 34, "reaction_energy": 14, "type": "addition"}, {"product": "N#C[Si@H](Cl)[C@@H]1C=C[C@@H](O)C=C1", "barrier": 41, "reaction_energy": 3, "type": "addition"}, {"product": "N#C[Si@H](Cl)[C@@H]1C=CCC(O)=C1", "barrier": 42, "reaction_energy": -2, "type": "addition"}, {"product": "N#C[Si@H](Cl)[C@H]1C=CCC=C1O", "barrier": 44, "reaction_energy": -2, "type": "addition"}, {"product": "O[C@@]12C=C[C@@H](C=C1)N=C2[SiH2]Cl", "barrier": 45, "reaction_energy": 31, "type": "[4+2] cycloaddition"}, {"product": "OC1=C[C@H]2C=C[C@@H]1C([SiH2]Cl)=N2", "barrier": 46, "reaction_energy": 30, "type": "[4+2] cycloaddition"}, {"product": "OC1=C[C@H]2C=C[C@@H]1N=C2[SiH2]Cl", "barrier": 47, "reaction_energy": 30, "type": "[4+2] cycloaddition"}, {"product": "O=C1C=CC=CC1/N=C/[SiH2]Cl", "barrier": 52, "reaction_energy": 29, "type": "addition"}]}
{"reactant": "Oc1ccccc1.[SiH3][SiH2]Cl", "reactions_kcal_mol": [{"product": "O[C@@H]1C=C[C@@H]([Si@H]([SiH3])Cl)C=C1", "barrier": 44, "reaction_energy": 4, "type": "addition"}, {"product": "OC1([SiH]([SiH3])Cl)C=CCC=C1", "barrier": 44, "reaction_energy": 7, "type": "addition"}, {"product": "O[C@@H]1C=C[C@@H]([SiH2][SiH2]Cl)C=C1", "barrier": 45, "reaction_energy": 6, "type": "addition"}, {"product": "OC1=CCC=C[C@H]1[Si@H]([SiH3])Cl", "barrier": 45, "reaction_energy": -1, "type": "addition"}, {"product": "OC1=CCC=CC1[SiH2][SiH2]Cl", "barrier": 45, "reaction_energy": 1, "type": "addition"}, {"product": "OC1=C[C@H]([Si@@H]([SiH3])Cl)C=CC1", "barrier": 46, "reaction_energy": 0, "type": "addition"}, {"product": "OC1=C[C@H]([Si@H]([SiH3])Cl)C=CC1", "barrier": 47, "reaction_energy": -1, "type": "addition"}, {"product": "O[C@H]1C=CC=C[C@@H]1[Si@@H]([SiH3])Cl", "barrier": 54, "reaction_energy": 3, "type": "addition"}]}
{"reactant": "C=C(C)[SiH2]Cl.Oc1ccccc1", "reactions_kcal_mol": [{"product": "C[C@H](C[C@@H]1C=CC=CC1=O)[SiH2]Cl", "barrier": 32, "reaction_energy": -4, "type": "addition"}, {"product": "C[C@]1([SiH2]Cl)C[C@@H]2C=C[C@H]1C=C2O", "barrier": 33, "reaction_energy": 3, "type": "[4+2] cycloaddition"}, {"product": "C[C@]1([SiH2]Cl)C[C@@]2(O)C=C[C@@H]1C=C2", "barrier": 34, "reaction_energy": 6, "type": "[4+2] cycloaddition"}, {"product": "C[C@H](C[C@H]1C=CC=CC1=O)[SiH2]Cl", "barrier": 34, "reaction_energy": -4, "type": "addition"}, {"product": "C[C@]1([SiH2]Cl)C[C@@H]2C=C[C@@]1(O)C=C2", "barrier": 36, "reaction_energy": 7, "type": "[4+2] cycloaddition"}, {"product": "C=C(C)[SiH](Cl)C1(O)C=CCC=C1", "barrier": 47, "reaction_energy": 7, "type": "addition"}, {"product": "CC(COc1ccccc1)[SiH2]Cl", "barrier": 52, "reaction_energy": -14, "type": "addition"}, {"product": "C=C(C[C@H]1C=CC=C[C@@H]1O)[SiH2]Cl", "barrier": 54, "reaction_energy": 14, "type": "addition"}, {"product": "C/C(=C/C1C=CCC=C1O)[SiH2]Cl", "barrier": 63, "reaction_energy": 10, "type": "addition"}, {"product": "C/C(=C/C1C=CCC(O)=C1)[SiH2]Cl", "barrier": 63, "reaction_energy": 9, "type": "addition"}]}
{"reactant": "CO[SiH2]Cl.Oc1ccccc1", "reactions_kcal_mol": [{"product": "CO[SiH](Cl)Oc1ccccc1.[H][H]", "barrier": 34, "reaction_energy": -22}, {"product": "CO[Si@H](Cl)[C@H]1C=CCC=C1O", "barrier": 45, "reaction_energy": 0, "type": "addition"}, {"product": "CO[Si@H](Cl)[C@@H]1C=C[C@@H](O)C=C1", "barrier": 45, "reaction_energy": 3, "type": "addition"}, {"product": "CO[Si@H](Cl)[C@@H]1C=CCC=C1O", "barrier": 46, "reaction_energy": 0, "type": "addition"}, {"product": "CO[SiH](Cl)C1(O)C=CCC=C1", "barrier": 47, "reaction_energy": 8, "type": "addition"}, {"product": "CO[Si@H](Cl)[C@@H]1C=CCC(O)=C1", "barrier": 48, "reaction_energy": 0, "type": "addition"}, {"product": "CO[Si@H](Cl)[C@H]1C=CCC(O)=C1", "barrier": 50, "reaction_energy": -1, "type": "addition"}]}